Loss of ammonia, calculated (gas phase, no zero-point energy; closed-shell steps only; from a machine-learned potential, ±0.6 kcal/mol)

barrier in kcal/mol
NNCC1C=CC1>>N.N=CC1C=CC1  74.1
CC(N)C(=C=N)[SiH2]O>>C/C=C(\C#N)[SiH2]O.N  33.3
CC(N)SCC(=N)N>>C=CSCC(=N)N.N  74.7
CC[C@@H](C)C1=N[C@H]1N>>CC/C(C)=C1C=N/1.N  60.4
CCOCC(C)(N)OC>>CCO/C=C(/C)OC.N  78.5
C/C=C(/O)CC(N)(N)O>>C/C=C(/O)CC(N)=O.N  40.9